Calculated relative energies of isomers, kcal/mol (electronic energies, gas phase; best shapes found; machine-learned potential, ±0.4 kcal/mol)

| isomer | energy |
|---|---|
| CC1CSC=N1 | 0.0 |
| C=C(C)NC=S | 8.0 |
| CC(C)=NC=S | 13.1 |
| CC/C=N\C=S | 19.2 |
| C=CCSC=N | 20.4 |
| [C-]#[N+]C(C)CS | 22.0 |
| CC1CN1C=S | 30.4 |
| C[C-]1CSC=[NH+]1 | 41.2 |

| isomer | energy |
|---|---|
| C=C/C(C)=C(\O)C=O | 0.0 |
| C/C=C(\C)C(=O)C=O | 0.2 |
| C/C=C(/C)C(=O)C=O | 3.6 |
| CC1=CCC1(O)C=O | 13.4 |
| C=CC(=C)/C(O)=C\O | 20.4 |
| C=C[C@]1(C)C(=O)[C@@H]1O | 37.0 |

| isomer | energy |
|---|---|
| N=C(CC=C=S)SN | 0.0 |
| NSCC(N)=C=C=S | 4.1 |
| NSC1(N)CC1=C=S | 23.9 |

| isomer | energy |
|---|---|
| O[C@H]1[C@@H]2C[SiH2]P1C[C@H]2F | 0.0 |
| C[C@@]1(F)O[C@@H]2P[SiH2]C[C@@H]21 | 13.6 |
| C=C(F)[C@H]1C[SiH2]P[C@H]1O | 18.1 |
| C/C(F)=C\C[SiH2]PC=O | 23.0 |
| C=C(F)CC[SiH2]PC=O | 26.2 |
| C=C(F)C(C=O)C[SiH2]P | 27.7 |
| C=C(F)C1C=[PH](O)[SiH2]C1 | 31.2 |

| isomer | energy |
|---|---|
| NC(=O)C1=CCC(=O)N1 | 0.0 |
| C=CC1NC(=O)NC1=O | 1.2 |
| NC(=O)C1=NC(=O)CC1 | 3.3 |
| C=CC(N=C=O)C(N)=O | 17.2 |
| C=CC(N=C=O)C(=N)O | 29.9 |
| N#COC/C=C/C(N)=O | 42.3 |

| isomer | energy |
|---|---|
| CO[C@]1(C)COC=C[C@@H]1C | 0.0 |
| C=C[C@H](C)[C@@](C)(C=O)OC | 7.9 |
| C/C=C/CO/C=C(\C)OC | 22.9 |